Calculated relative energies of isomers, kcal/mol (gas phase, no zero-point energy; best shapes found; machine-learned potential)

Cc1ccncn1  0
C1=NC=N[C@@H]2C[C@H]12  37 ± 1
C[n+]1[c-]ccnc1  51 ± 1
CC1=C=CN=CN1  59 ± 1
C=C=N/C=N\C=C  59 ± 1

---

Nc1ccnc(ON=O)n1  0
Nc1ccnc([N+](=O)[O-])n1  8 ± 1
N=c1ccnc([N+](=O)[O-])[nH]1  21 ± 1
[NH2+]=c1ccnc(N=O)n1[O-]  46 ± 1
NC1=CC(ON=O)N=C=N1  68 ± 1
NC1(ON=O)C=CN=C=N1  69 ± 1

---

CC1=NCC[PH](=O)S1  0
C/C(S)=N/CCP=O  32 ± 1
CC(=S)N1CCPO1  56 ± 1
CC1(S)N2CCP1O2  68 ± 1
C/C([S-])=N/CC[PH]#[O+]  73 ± 2
C=C(S)N1CCPO1  75 ± 1
CC(=S)N(O)CC=P  81 ± 1

---

Fc1nccc(OC(F)(F)F)n1  0
FC1=NC=C=C(OC(F)(F)F)N1  61 ± 1
FC1C=C(OC(F)(F)F)N=C=N1  69 ± 1
FC(F)(F)OC1(F)N=C=CC=N1  73 ± 1

---

CCC1=C(/C(C)=C\O)CC=C1  0
CCC1=CC=CC1/C(C)=C\O  6 ± 1
CCC1=CC=C/C1=C(/C)CO  6 ± 1

---

COCCC1(C)CCCO1  0
COCC[C@@H]1CCO[C@@H]1C  2 ± 1
COCCC(C)CCC=O  3 ± 1
C=CCC(C)(O)CCOC  8 ± 1
C=C(CCCO)CCOC  14 ± 1
COC/C=C(\C)CCCO  14 ± 1
C=C(CCOC)OCCC  14 ± 1

---

CN/C(C)=C(O)/N=C(\C)N  0
CN/C(C)=C(\O)NC(C)=N  0
C=C(N)/N=C(/O)C(C)NC  3 ± 1
C=C(NC)/C(O)=N\C(C)N  3 ± 1

---

CC(F)=C=CCC=O  0
C=C=C=CCC(O)F  7 ± 1
CC#C[C@@H]1C[C@H](F)O1  9 ± 1

---

[O-]/N=C/C(O)=C1\C2O[S+]12  0
O=NCC12O[S+]1/C2=C\[O-]  1 ± 1
O=NC/C([O-])=C1\C2O[S+]12  1 ± 1

---

CC(=N)C1CS1  0
CC1=NCC1S  11 ± 1
CC1NCC1=S  16 ± 1
C[C@@]12NC[C@@H]1S2  17 ± 1
C=C1NCC1S  18 ± 1
CC1=C(S)CN1  18 ± 1